Calculated start, saddle point and product (electronic energies, gas phase; machine-learned potential, ±0.5 kcal/mol)

C=C(NC)C(C)O → CN[C@@]1(C)O[C@@H]1C

Start (Å)
C -1.563 -0.234 -0.512
C -0.268 -0.008 -0.243
N 0.324 1.245 -0.225
C -0.421 2.380 -0.717
C 0.681 -1.116 0.157
C 0.883 -1.166 1.659
O 0.223 -2.393 -0.240
H -2.239 0.557 -0.795
H -1.961 -1.230 -0.403
H 1.295 1.237 -0.489
H -0.805 2.224 -1.730
H -1.269 2.576 -0.062
H 0.222 3.255 -0.712
H 1.648 -0.908 -0.322
H 1.228 -0.201 2.025
H 1.618 -1.928 1.910
H -0.061 -1.411 2.140
H -0.093 -2.323 -1.144

Saddle point (Å), 46.1 kcal/mol above the start
C -1.421 -0.459 -0.523
C -0.114 0.018 -0.215
N 0.351 1.212 -0.436
C -0.441 2.360 -0.853
C 0.832 -1.134 0.150
C 0.852 -1.314 1.677
O 0.366 -2.215 -0.517
H -2.071 0.180 -1.108
H -1.918 -0.920 0.328
H 1.354 1.318 -0.383
H -0.846 2.201 -1.849
H -1.259 2.515 -0.155
H 0.197 3.239 -0.865
H 1.850 -0.798 -0.157
H 1.182 -0.416 2.207
H 1.535 -2.128 1.907
H -0.140 -1.597 2.026
H -0.869 -1.505 -0.933

Product (Å), +8.9 kcal/mol from the start
C -1.499 0.056 0.331
C -0.039 0.125 -0.011
N 0.420 1.425 -0.349
C -0.138 1.961 -1.589
C 0.936 -0.833 0.505
C 0.643 -1.941 1.468
O 0.440 -0.974 -0.838
H -2.101 0.379 -0.517
H -1.715 0.707 1.175
H 1.428 1.413 -0.414
H -0.028 1.276 -2.435
H -1.193 2.186 -1.456
H 0.369 2.894 -1.824
H 1.966 -0.480 0.538
H 0.855 -1.617 2.488
H 1.279 -2.797 1.246
H -0.392 -2.263 1.410
H -1.790 -0.962 0.571

Changing bonds at start, saddle and product (Å; atoms numbered as listed): O7-H18 0.96, 1.48, 2.64; C1-H18 2.63, 1.25, 1.08; C2-O7 2.44, 2.30, 1.46